Isomers by computed energy, kcal/mol (gas phase, electronic energies; best shapes found; machine-learned potential, ±0.6 kcal/mol)

isomer,energy
O=C1NC=CC2=C1OC2,0.0
O=C=C1OCC12C=CN2,70.2
O=C=COCC1=CC=N1,92.9

isomer,energy
CO[C@]1(C)C[C@H](C)C=N1,0.0
C=C1CNC(C)(OC)C1,9.5
C=C(C)C/N=C(\C)OC,10.2
CO/C(C)=N/[C@H]1C[C@@H]1C,16.4
C=C(OC)N1CC1(C)C,30.4